Computed reactant, transition state and product (gas phase, no zero-point energy; ±0.7 kcal/mol)

[BH3-]O[N+]([O-])=C1C=CC(=C(C)C#[O+])C=C1 → BO/[N+]([O-])=C1/C=CC(C(C)=C=O)=CC1 ([1,5] hydrogen shift)

Start (Å)
C 2.136 0.541 -1.704
C 3.000 1.673 -1.204
C 2.552 -0.149 -2.754
O 2.922 -0.752 -3.673
C 0.871 0.180 -1.071
C 0.069 -0.865 -1.562
C -1.126 -1.189 -0.955
C -1.512 -0.480 0.179
N -2.787 -0.814 0.772
O -2.995 -0.650 2.001
O -3.669 -1.225 0.052
C -0.751 0.557 0.694
C 0.432 0.888 0.055
H 2.458 2.618 -1.248
H 3.305 1.497 -0.172
H 3.899 1.772 -1.807
H 0.382 -1.427 -2.432
H -1.752 -1.982 -1.334
H -1.076 1.088 1.574
H 1.024 1.703 0.446
B -1.828 -0.713 3.214
H -1.656 0.437 3.515
H -2.435 -1.359 4.018
H -0.887 -1.255 2.701

Saddle point (Å), 22.5 kcal/mol above the start
C 2.149 0.292 -1.506
C 3.132 1.272 -0.915
C 2.512 -0.383 -2.590
O 2.845 -0.964 -3.534
C 0.829 0.066 -0.943
C -0.042 -0.919 -1.526
C -1.297 -1.105 -1.039
C -1.733 -0.326 0.058
N -2.877 -0.650 0.716
O -2.973 -0.164 1.955
O -3.778 -1.336 0.278
C -0.883 0.627 0.706
C 0.402 0.825 0.125
H 2.726 2.283 -0.940
H 3.350 1.012 0.121
H 4.068 1.270 -1.469
H 0.305 -1.520 -2.355
H -1.964 -1.853 -1.441
H -1.358 1.461 1.203
H 1.035 1.596 0.535
B -1.752 -0.352 2.869
H -1.808 0.487 3.717
H -1.587 -1.505 3.164
H -0.727 -0.018 2.116

Product (Å), -16.1 kcal/mol from the start
C 2.149 0.581 -1.899
C 3.066 1.725 -1.553
C 2.373 -0.082 -3.021
O 2.585 -0.651 -4.012
C 1.032 0.199 -1.034
C 0.189 -0.931 -1.428
C -0.846 -1.346 -0.672
C -1.153 -0.674 0.559
N -2.165 -1.137 1.259
O -2.353 -0.364 2.488
O -2.925 -2.076 1.032
C -0.357 0.505 1.036
C 0.770 0.858 0.112
H 2.505 2.658 -1.493
H 3.543 1.550 -0.588
H 3.847 1.846 -2.300
H 0.406 -1.451 -2.353
H -1.464 -2.182 -0.959
H -1.017 1.368 1.160
H 1.385 1.694 0.413
B -3.405 -0.702 3.278
H -3.471 -0.024 4.250
H -4.152 -1.571 2.999
H 0.035 0.305 2.036

Bond lengths, start to saddle to product (Å; atoms in order): B21–H24 1.20, 1.32, 3.79; C12–H24 2.71, 1.56, 1.09


CN(C)CS.[NH4+] → C=[N+](C)C.N.S (loss of ammonia)

Start (Å)
C 0.743 -0.045 0.548
S -0.610 0.472 -0.758
N 0.576 -1.310 1.095
C 0.786 -2.413 0.177
C -0.595 -1.473 1.938
H 1.681 0.045 0.013
H 0.636 0.734 1.297
H -0.087 -0.179 -1.804
H 1.714 -2.261 -0.371
H -0.040 -2.517 -0.537
H 0.868 -3.338 0.742
H -0.640 -0.661 2.662
H -1.522 -1.481 1.353
H -0.516 -2.413 2.478
N -0.438 3.428 -1.824
H -1.171 3.943 -1.342
H 0.455 3.889 -1.667
H -0.640 3.415 -2.820
H -0.405 2.429 -1.451

Saddle point (Å), 5.2 kcal/mol above the start
C 1.002 -0.286 0.861
S -0.587 0.901 -0.956
N 0.458 -1.432 1.067
C 0.749 -2.580 0.216
C -0.652 -1.592 2.003
H 1.814 -0.202 0.158
H 0.762 0.537 1.511
H -0.003 0.374 -2.039
H 1.613 -2.365 -0.403
H -0.119 -2.776 -0.413
H 0.945 -3.446 0.842
H -0.734 -0.708 2.623
H -1.568 -1.730 1.431
H -0.470 -2.468 2.620
N -0.478 3.659 -1.976
H -1.197 4.215 -1.530
H 0.414 4.116 -1.829
H -0.669 3.646 -2.971
H -0.486 2.399 -1.487

Product (Å), 2.4 kcal/mol from the start
C 0.992 -0.400 0.841
S -0.750 0.802 -1.231
N 0.421 -1.520 1.063
C 0.742 -2.718 0.285
C -0.686 -1.652 2.012
H 1.788 -0.339 0.117
H 0.712 0.464 1.422
H -0.183 0.429 -2.385
H 1.578 -2.510 -0.373
H -0.135 -2.994 -0.295
H 0.993 -3.523 0.970
H -0.807 -0.724 2.559
H -1.590 -1.877 1.453
H -0.465 -2.467 2.695
N -0.328 4.013 -1.900
H -1.033 4.571 -1.435
H 0.556 4.480 -1.740
H -0.516 4.094 -2.892
H -0.492 2.133 -1.438

Changing bonds at start, saddle and product (Å; atoms numbered as listed): C1–S2 1.95, 2.69, 2.96; N15–H19 1.07, 1.35, 1.94; S2–H19 2.09, 1.59, 1.37